Computed reactions, easiest found (gas phase, electronic energies; reactants and products apart; closed-shell steps only)

{"reactant": "CCOCC(C)ON", "reactions_kcal_mol": [{"product": "C/C=C/OCC.NO", "reaction_energy": 13.8, "barrier": 69.5, "error": 0.6}, {"product": "C=C.CC(CO)ON", "reaction_energy": 16.3, "barrier": 70.9, "error": 0.6, "type": "loss of ethylene"}, {"product": "C=C(C)ON.CCO", "reaction_energy": 11.8, "barrier": 77.2, "error": 0.6, "type": "loss of ethanol"}, {"product": "CCOC(C)CON", "reaction_energy": 0.8, "barrier": 81.0, "error": 0.6}]}

---

{"reactant": "C=C(N)C(N)=O.O=C1ONC1O", "reactions_kcal_mol": [{"product": "N=C(C[C@@]1(O)ON[C@H]1O)C(N)=O", "reaction_energy": -9.3, "barrier": 42.2, "error": 0.8, "type": "addition"}]}

---

{"reactant": "N=C1C(N)=C1Br", "reactions_kcal_mol": [{"product": "N#C/C(N)=C/Br", "reaction_energy": -42.1, "barrier": 63.8, "error": 0.4}]}

---

{"reactant": "O=C(F)C1(Br)C=CCCO1", "reactions_kcal_mol": [{"product": "Br.O=C(F)C1=CC=CCO1", "reaction_energy": 15.9, "barrier": 35.5, "error": 0.7, "type": "loss of hydrogen bromide"}, {"product": "O=C(F)C1=CC(Br)CCO1", "reaction_energy": -6.3, "barrier": 36.6, "error": 2.1, "type": "[1,3] shift of a group"}, {"product": "O[C@@]1(F)[C@H]2C=CCO[C@]21Br", "reaction_energy": 35.4, "barrier": 64.7, "error": 0.7}, {"product": "BrC1=CC=CCO1.O=CF", "reaction_energy": 25.6, "barrier": 69.2, "error": 0.7}, {"product": "FC1C=C(Br)OCC1.[C-]#[O+]", "reaction_energy": 15.6, "barrier": 70.8, "error": 0.7, "type": "loss of carbon monoxide"}, {"product": "C=C/C=C\\C(O)(Br)C(=O)F", "reaction_energy": 12.0, "barrier": 78.2, "error": 0.7}]}

---

{"reactant": "FC(F)(F)c1ccccn1.[SiH4]", "reactions_kcal_mol": [{"product": "FC(F)(F)[C@@H]1C=C[C@@H]([SiH3])C=N1", "reaction_energy": 0.1, "barrier": 43.4, "error": 0.8, "type": "addition"}, {"product": "FC(F)(F)C1=NCC=CC1[SiH3]", "reaction_energy": 2.3, "barrier": 44.0, "error": 0.8, "type": "addition"}, {"product": "FC(F)(F)C1=NC([SiH3])C=CC1", "reaction_energy": 2.3, "barrier": 45.5, "error": 0.8, "type": "addition"}, {"product": "FC(F)(F)C1([SiH3])C=CCC=N1", "reaction_energy": 2.0, "barrier": 45.7, "error": 0.8, "type": "addition"}, {"product": "FC(F)(F)C1=CCC=CN1[SiH3]", "reaction_energy": -10.0, "barrier": 52.8, "error": 0.8, "type": "addition"}, {"product": "FC(F)(F)C1=CC([SiH3])C=CN1", "reaction_energy": 0.5, "barrier": 59.7, "error": 0.8, "type": "addition"}]}

---

{"reactant": "C=CCc1ccccn1.O=CO", "reactions_kcal_mol": [{"product": "CC(Cc1ccccn1)OC=O", "reaction_energy": -19.9, "barrier": 31.6, "error": 0.9, "type": "addition"}, {"product": "O=COCCCc1ccccn1", "reaction_energy": -16.9, "barrier": 38.6, "error": 0.8, "type": "addition"}, {"product": "C=CCC1=CC(OC=O)CC=N1", "reaction_energy": 17.5, "barrier": 50.0, "error": 0.9, "type": "addition"}, {"product": "C=CCC1=N[C@@H]2C=C[C@H]1O[C@H]2O", "reaction_energy": 28.4, "barrier": 50.0, "error": 0.9, "type": "[4+2] cycloaddition"}]}

---

{"reactant": "C=C(O)OCN.CC1=CC(=N)C1", "reactions_kcal_mol": [{"product": "CC1=CC(=N)[C@@H]1C[C@H](O)OCN", "reaction_energy": -22.6, "barrier": 48.2, "error": 0.8, "type": "addition"}, {"product": "C=C(O)OCNC1(N)C=C(C)C1", "reaction_energy": -12.3, "barrier": 48.8, "error": 0.8, "type": "addition"}]}

---

{"reactant": "O=C1N=CBOC1F", "reactions_kcal_mol": [{"product": "O=C1C=[O+][BH-](F)C=N1", "reaction_energy": -3.8, "barrier": 28.2, "error": 0.6}, {"product": "F[C@@H]1OBO[C@]12C=N2", "reaction_energy": -6.0, "barrier": 58.4, "error": 0.6}, {"product": "O=C1C(F)=[O+][BH-]2CN21", "reaction_energy": 29.0, "barrier": 68.6, "error": 0.6}, {"product": "OC1=C(F)OBC=N1", "reaction_energy": -0.7, "barrier": 71.1, "error": 0.6, "type": "[1,3] hydrogen shift"}, {"product": "O=C1C(F)OB2CN21", "reaction_energy": 18.7, "barrier": 73.4, "error": 0.6}]}

---

{"reactant": "Cc1ccccn1.NO", "reactions_kcal_mol": [{"product": "CC1(NO)C=CCC=N1", "reaction_energy": 12.0, "barrier": 44.9, "error": 0.7, "type": "addition"}, {"product": "CC1(NO)CC=CC=N1", "reaction_energy": 8.8, "barrier": 61.4, "error": 0.6, "type": "addition"}, {"product": "CC1=CC(NO)CC=N1", "reaction_energy": 12.0, "barrier": 61.8, "error": 0.6, "type": "addition"}, {"product": "CC1=CC(ON)CC=N1", "reaction_energy": 15.2, "barrier": 62.6, "error": 0.7, "type": "addition"}, {"product": "CC1=CCC(NO)C=N1", "reaction_energy": 12.9, "barrier": 71.3, "error": 0.6, "type": "addition"}]}

---

{"reactant": "C/N=C1\\NO[C@@H](O)[C@@H]1CO", "reactions_kcal_mol": [{"product": "CN[C@@]12NO[C@@H](O)[C@@H]1CO2", "reaction_energy": 10.0, "barrier": 44.1, "error": 0.7}, {"product": "C/N=C(\\NO)C(C=O)CO", "reaction_energy": 6.4, "barrier": 52.3, "error": 0.7}, {"product": "CNC1=C(CO)C(O)ON1", "reaction_energy": 7.9, "barrier": 75.7, "error": 0.7, "type": "[1,3] hydrogen shift"}, {"product": "C/N=C(/CCO)NOC=O", "reaction_energy": -1.2, "barrier": 86.3, "error": 0.7}]}

---

{"reactant": "CC1(O)CN=CN1SS", "reactions_kcal_mol": [{"product": "CC1(O)CNC=[N+]1S[S-]", "reaction_energy": 11.4, "barrier": 32.1, "error": 0.7, "type": "[1,5] hydrogen shift"}, {"product": "CC(=O)CN/C=N/SS", "reaction_energy": 4.5, "barrier": 48.3, "error": 0.6}, {"product": "CC(=O)C/N=C\\NSS", "reaction_energy": 10.2, "barrier": 55.3, "error": 0.6}, {"product": "Cc1cncn1SS.O", "reaction_energy": 1.8, "barrier": 61.6, "error": 0.6, "type": "loss of water"}, {"product": "C=C1CN=CN1SS.O", "reaction_energy": 17.8, "barrier": 65.8, "error": 0.6, "type": "loss of water"}]}

---

{"reactant": "Cc1ccccn1.[N-]=[N+]=N", "reactions_kcal_mol": [{"product": "Cc1cccc[n+]1[N-]N=N", "reaction_energy": 26.1, "barrier": 29.2, "error": 0.7, "type": "addition"}, {"product": "CC1=C[C@@H]2NN=N[C@@H]2C=N1", "reaction_energy": 8.8, "barrier": 34.8, "error": 0.7, "type": "[3+2] cycloaddition"}, {"product": "C[C@@]12N=CC=C[C@@H]1NN=N2", "reaction_energy": 7.9, "barrier": 37.3, "error": 0.7, "type": "[3+2] cycloaddition"}, {"product": "CC1=CCC(N=[N+]=[N-])C=N1", "reaction_energy": 15.3, "barrier": 45.8, "error": 0.7, "type": "addition"}, {"product": "CC1=N[C@@H]2C=C[C@H]1[N-][N+]2=N", "reaction_energy": 28.9, "barrier": 50.1, "error": 0.8, "type": "[4+2] cycloaddition"}, {"product": "C=C1N=CC=CC1[N-][NH+]=N", "reaction_energy": 43.0, "barrier": 69.9, "error": 0.7, "type": "addition"}, {"product": "CN(N=N)c1ccccn1", "reaction_energy": -7.8, "barrier": 82.5, "error": 0.7}]}